CC(Br)[Si](C)(C)C with 5 partners: lowest computed barriers found (electronic energies, gas phase; reactants and products apart; closed-shell steps only; machine-learned potential)

| partner | products | barrier (kJ/mol) | reaction energy (kJ/mol) |
|---|---|---|---|
| ethanol | CCBr.CCO[Si](C)(C)C | 202 ± 3 | -106 ± 3 |
| phosphaethene | CC(PCBr)[Si](C)(C)C | 244 ± 9 | -113 ± 3 |
| formic acid | C[C@H](O)O[Si](C)(C)[C@H](C)Br | 243 ± 3 | -106 ± 3 |
| hydrogen bromide | C.CC(Br)[Si](C)(C)Br | 133 ± 2 | -121 ± 2 |
| 1,3-butadiene | C/C=C\CC[Si](C)(C)C(C)Br | 230 ± 9 | -78 ± 3 |